Substituent effects on [R]c1ccccn1 with hydrazoic acid ([3+2] cycloaddition), computed (gas phase, electronic energies; relative to separate molecules; lowest routes found; ±0.7 kcal/mol)

R = methyl: Cc1ccccn1.[N-]=[N+]=N → C[C@]12N=CC=C[C@H]1NN=N2

barrier relative to R = H, reaction energy (kcal/mol)
carbamoyl: -2.6, 10.7
methyl: 0.7, 7.9
fluoro: 4.2, 10.1
H: 0.0, 9.0
trifluoromethoxy: 4.3, 12.4
(R = H: 36.6 kcal/mol)